Calculated reaction energies (gas phase, no zero-point energy; reactants and products apart; from a machine-learned potential, ±0.7 kcal/mol)

N=C1NCCO1.NC#CNCO
* NC1=NCCO1.N[C]/C=N\CO, ΔE = 9 kcal/mol

---

CC/N=C(\C(C)=O)C(C)Br
* Br.C=C/C(=N/CC)C(C)=O, ΔE = 21 kcal/mol  (loss of hydrogen bromide)
* Br.C/C=C(\N=C\C)C(C)=O, ΔE = 13 kcal/mol  (loss of hydrogen bromide)
* C/C=[NH+]/C(=C(/C)[O-])C(C)Br, ΔE = 7 kcal/mol  ([1,2] hydrogen shift)
* CCN/C(C(C)=O)=C(\C)Br, ΔE = 4 kcal/mol  ([1,3] hydrogen shift)
* C=N/C(=C(/C)OC)C(C)Br, ΔE = 26 kcal/mol  ([1,5] shift of a group)
* C.C/C=N/C(=C=O)C(C)Br, ΔE = 25 kcal/mol  (loss of methane)